Computed barriers and reaction energies (electronic energies, gas phase; reactants and products apart; ±0.6 kcal/mol)

C=C=C1[O:1][CH:2]1N>>C=C=C([O-:1])[CH:2]=[NH2+]
broken O1–C2
barrier 14.5 kcal/mol   ΔE = -7.9 kcal/mol

C=C=C1[O:1][CH:2]1[NH2:3]>>C=C=C([OH:1])[CH:2]=[NH:3]
broken O1–C2, N3–H4; formed O1–H4
barrier 56.8 kcal/mol   ΔE = -27.0 kcal/mol

---

CS[BH:2]N(C)C=[CH2:1]>>CS[BH-:2]1[N+](C)=C[CH2:1]1
formed C1–B2
barrier 34.7 kcal/mol   ΔE = 23.2 kcal/mol

CSB[N:2](C)C=[CH2:1]>>CSB[NH+:2](C)C=[CH-:1]
broken C1–H3; formed N2–H3
barrier 89.0 kcal/mol   ΔE = 87.2 kcal/mol

---

CC(C)/C(=N/[CH2:1]C)[S:2][SH:3]>>CC(C)C(/N=[CH:1]/C)=[S:2].[SH2:3]
broken C1–H4, S2–S3; formed S3–H4
barrier 53.5 kcal/mol   ΔE = 16.2 kcal/mol

CC/N=[C:1](\[S:2]S)[CH:3](C)C>>CCN=[C:1]=[C:3](C)C.S[SH:2]
broken C1–S2, C3–H4; formed S2–H4
barrier 55.9 kcal/mol   ΔE = 34.4 kcal/mol

CC/[N:1]=[C:2](\S[SH:3])C(C)C>>CC[NH:1][C:2]1(C(C)C)S[S:3]1
broken S3–H4; formed N1–H4, C2–S3
barrier 59.2 kcal/mol   ΔE = 3.2 kcal/mol

CC/[N:1]=C(\SS)[CH:2](C)C>>CC[NH:1]C(SS)=[C:2](C)C
broken C2–H3; formed N1–H3
barrier 67.1 kcal/mol   ΔE = 5.8 kcal/mol

---

CC[C:3](C)([O:2]C#[CH:1])[NH2:4]>>C(=[CH2:1])=[O:2].CC[C:3](C)=[NH:4]
broken O2–C3, N4–H5; formed C1–H5
barrier 12.2 kcal/mol   ΔE = -14.5 kcal/mol

C[C:3](N)([O:2]C#[CH:1])[CH2:4]C>>C(=[CH2:1])=[O:2].C/[C:3](N)=[CH:4]/C
broken O2–C3, C4–H5; formed C1–H5
barrier 22.4 kcal/mol   ΔE = -11.4 kcal/mol

C[C:3](N)([O:2]C#[CH:1])[CH2:4]C>>C(=[CH2:1])=[O:2].C/[C:3](N)=[CH:4]\C
broken O2–C3, C4–H5; formed C1–H5
barrier 23.1 kcal/mol   ΔE = -10.1 kcal/mol

---

CC(P)=[C:1]=O.CCS[NH2:2]>>CCS[NH2+:2]/[C:1]([O-])=C(/C)P
formed C1–N2
barrier 13.0 kcal/mol   ΔE = 4.6 kcal/mol

CCS[NH2:3].C[C:1](P)=[C:2]=O>>CCS[NH:3][C:2](=O)[CH:1](C)P
broken N3–H4; formed C1–H4, C2–N3
barrier 43.0 kcal/mol   ΔE = -35.2 kcal/mol

---

CC[C:3]#[C:4]CN.SC[CH2:2]N=[CH2:1]>>CC/[CH:3]=[C:4](\CN)[CH2:1]/N=[CH:2]/CS
broken C2–H5; formed C1–C4, H5–C3
barrier 30.7 kcal/mol   ΔE = -36.3 kcal/mol

C=NCC[SH:1].CC[C:2]#[C:3]CN>>C=NCC[S:1]/[C:3](CN)=[CH:2]/CC
broken S1–H4; formed S1–C3, H4–C2
barrier 52.8 kcal/mol   ΔE = -34.2 kcal/mol

C=NCC[SH:1].CC[C:2]#[C:3]CN>>C=NCC[S:1]/[C:2](CC)=[CH:3]/CN
broken S1–H4; formed S1–C2, H4–C3
barrier 53.9 kcal/mol   ΔE = -33.3 kcal/mol

CCC#CC[NH2:3].SCC[N:2]=[CH2:1]>>CCC#CC[NH:3][N:2](CCS)[CH3:1]
broken N3–H4; formed C1–H4, N2–N3
barrier 95.4 kcal/mol   ΔE = 5.5 kcal/mol